Calculated relative energies of isomers, kcal/mol (electronic energies, gas phase; best shapes found)

isomer,energy
CN1[C]C(F)CC1=O,0.0
CN=C=C(F)C(C)=O,1.6 ± 0.6
Cc1oc(F)[c-][n+]1C,18.8 ± 0.6
CC(=O)N(C)C#CF,18.9 ± 0.6
CO/C(C)=N/C#CF,31.5 ± 0.6
C=[N+](/[C-]=C/F)C(C)=O,38.1 ± 0.6
C=C(O)N(C)C#CF,44.5 ± 0.6

isomer,energy
COC(=O)COC=O,0.0
COC(=O)OCC=O,7.9 ± 0.3
COC1OCC(=O)O1,8.8 ± 0.3
O=C1COC(O)OC1,17.2 ± 0.3
O[C@]12CO[C@H](OC1)O2,20.6 ± 0.3
COC1OC=C(O)O1,37.9 ± 0.3

isomer,energy
COC(=O)C(=O)/C=C(\C)N,0.0
C=C(N)/C=C(\O)C(=O)OC,5.9 ± 0.7
COC(=O)C(=O)CC(C)=N,5.9 ± 0.7

isomer,energy
CCCOC=O,0.0
OC1CCCO1,5.6 ± 0.2
O=CCCCO,12.2 ± 0.2
C=CCC(O)O,13.6 ± 0.2
O/C=C\CCO,18.2 ± 0.2